Isomers by computed energy, kJ/mol (gas phase, electronic energies; best shapes found; machine-learned potential)

isomer,energy
CC1(C)C[CH+]CC1,0
C=CC[C+](C)CC,12 ± 1
C=CCC[C+](C)C,17 ± 1
CC1(C)[CH+]CCC1,40 ± 1
[CH2+]/C=C\CC(C)C,42 ± 1
C=CCCC[CH+]C,68 ± 1

isomer,energy
CC(=O)[C@@H]1CCOC[C@@H]1Cl,0
C[C@@H]1C(=O)CCOC[C@@H]1Cl,23 ± 3
C=C1[C@H](O)CCOC[C@@H]1Cl,74 ± 3
C[C@@]1(O)C=CCOC[C@@H]1Cl,76 ± 3
C[C@@]12O[C@@H]1CCOC[C@@H]2Cl,101 ± 3
C=C(Cl)[C@]1(C)O[C@@H]1CCO,137 ± 3

isomer,energy
C[C@@H](Cl)[C@H](O)/C=C/C#N,0
C[C@@H](Cl)[C@@H](O)/C=C/C#N,3 ± 3
C/C=C(O)\C=C/C(=N)Cl,65 ± 3
CC(Cl)/C(O)=C\C=C=N,97 ± 3

isomer,energy
C=C(F)C1=CCCC=N1,0
C=C(F)C1(C)C=CC=N1,6 ± 3
C=C(F)C1=NC=CCC1,6 ± 3
C=C(F)C1CC=CC=N1,17 ± 3
C=C=C1CCC(F)C=N1,78 ± 3
C=C/C=N/C(=C)C(=C)F,79 ± 3
FC1=C2CCC(C=N2)C1,158 ± 3

isomer,energy
CB1CC[C@H]2C(=C1Cl)[C@H]2C,0
CB1C(Cl)=C2CC[C@@H]1[C@@H]2C,61 ± 3
CB1CC[C@@H]1[C@H](C)C#CCl,118 ± 3
CBC/C=C/C(C)C#CCl,134 ± 3
C=C[C@@H](BC)[C@H](C)C#CCl,142 ± 3

isomer,energy
CC1(C)CC(O)CCP1,0
CC(C)=CC(O)CCP,81 ± 3
CC(C)[C@@H]1O[C@H]1CCP,127 ± 3

isomer,energy
CC(=O)[C@](C)(Br)[C@]1(N)O[C@H]1Br,0
C=C(Br)[C@@](C)(O)[C@]1(N)O[C@H]1Br,60 ± 3
C[C@@]1([C@]2(N)O[C@H]2Br)O[C@@]1(C)Br,89 ± 3

isomer,energy
C/C=C1\[SiH2]S1,0
C=CC([SiH3])=S,59 ± 1
C=C=C([SiH3])S,107 ± 2
C=CC(=[SiH2])S,130 ± 2
[SiH3][C@@]12C[C@@H]1S2,140 ± 1

isomer,energy
CC(C=[OH+])CBr,0
CC([CH+]Br)CO,98 ± 2
C[CH+]C(Br)CO,113 ± 2

isomer,energy
C=C1CCCCC1=N,0
C=C1CC(C)CC1=N,8 ± 2
C=CCC(=C)C(C)=N,82 ± 2
C=CCC(=C)C(=C)N,97 ± 2
C=C(N)[C@@]12CC[C@@H]1C2,144 ± 2